[3,3] sigmatropic shift, calculated barrier and reaction energy (gas phase, electronic energies; closed-shell steps only; from a machine-learned potential)

barrier, reaction energy in kJ/mol
C/C=C/SC(=O)C(C)=S → CC(=C=O)SC(C)C=S: 112 ± 3, 48 ± 3
S=C1OCC=C1/N=C\Cl → C=CC1(/N=C\Cl)SC1=O: 203 ± 9, 80 ± 3
C=C1CC(F)(N=S)O1 → C=C1CSN=C(F)O1: 129 ± 9, -164 ± 9
C=C1CC(F)(N=S)O1 → O=C1CSN=C(F)C1: 141 ± 9, -224 ± 9
CC1=C(C)C(C(=N)C(=S)Cl)C1 → CC1=CCC1(C)SC(Cl)=C=N: 169 ± 3, 73 ± 3
CC1=CCC=CNS1 → CC(=S)[C@@H]1C[C@@H]1C=N: 88 ± 3, 14 ± 2
CP(C)c1ccc(S(C)=O)s1 → CP(C)C(=S)C1C=[C-][S+](C)O1: 449 ± 9, 282 ± 3
C=C1COC1CC=O → C=COCC1=COC1: 210 ± 2, 88 ± 1
Cc1cccn1OC(=S)Cl → CC1=NC=CC1SC(=O)Cl: 120 ± 4, -186 ± 3
COC1(N=O)CN=C(S)N1 → C=NC1(S)NC(OC)=NO1: 188 ± 3, -31 ± 3
N#CC1=CNC12C(=O)C2=C=O → O=C1N=C=C=CNC2=C1C2=O: 190 ± 3, 8 ± 3
C/C=C(\C=O)SC#N → CC=C=CON=C=S: 331 ± 2, 288 ± 2